Isomers, calculated energies in kJ/mol (gas phase, no zero-point energy; best shapes found)

| isomer | energy |
|---|---|
| CC[C@H]1C(=O)S[C@@]1(C)Cl | 0 |
| CC[C@H]1C(=O)S[C@]1(C)Cl | 1 ± 3 |
| CCC(=C=O)C(C)(S)Cl | 88 ± 3 |
| CCC1=C(O)SC1(C)Cl | 94 ± 3 |

| isomer | energy |
|---|---|
| BC[C@]1(C)CCS[C@H]1NC | 0 |
| BCCSC(NC)C(=C)C | 78 ± 3 |
| BCCSC1N(C)C1(C)C | 124 ± 3 |
| BCC[NH+](C)C([S-])C(=C)C | 170 ± 3 |

| isomer | energy |
|---|---|
| S=C1N=C(Br)C(Cl)S1 | 0 |
| S=C=NC(Br)C(=S)Cl | 27 ± 2 |
| S=C=N/C(Br)=C(/S)Cl | 37 ± 2 |
| N#CSS/C(Cl)=C/Br | 46 ± 2 |
| Cl[C@]12SSC1=N[C@H]2Br | 207 ± 2 |

| isomer | energy |
|---|---|
| CCC(=O)P(C)C | 0 |
| C=C(OC)P(C)C | 86 ± 2 |
| CP(C)C1CCO1 | 106 ± 2 |
| COC1(C)CP1C | 106 ± 2 |

| isomer | energy |
|---|---|
| O=C(O)C(CS)c1ccccc1 | 0 |
| O=C(O)[C@H]1CS[C@H]2C=CC=C[C@@H]21 | 89 ± 4 |
| O=C(O)[C@H]1CS[C@@]12C=CC=CC2 | 129 ± 4 |

| isomer | energy |
|---|---|
| NC(=O)C(=O)O | 0 |
| O=CNC(=O)O | 1 ± 2 |
| O=C(O)C1NO1 | 309 ± 2 |
| OC(O)=C1NO1 | 485 ± 2 |

| isomer | energy |
|---|---|
| CC(Cl)C(=O)OB(O)O | 0 |
| O=C(O)C(Cl)CB(O)O | 98 ± 3 |
| OB1CC(Cl)C(O)(O)O1 | 135 ± 3 |
| OB(O)CC(Cl)=C(O)O | 207 ± 3 |

| isomer | energy |
|---|---|
| NC[C@H]1N[C@@H](O)CO1 | 0 |
| NCC1OCCN1O | 163 ± 2 |
| C=CN(O)C(O)CN | 178 ± 2 |
| N/C=C/N(O)CCO | 204 ± 2 |
| CCOC(CN)N=O | 233 ± 2 |

| isomer | energy |
|---|---|
| C=C=CC/N=C/CC(C)C | 0 |
| C#CCC(CC(C)C)N=C | 10 ± 3 |
| C[C@H]1CC2=C[C@@H](C1)NCC2 | 20 ± 3 |
| CC(C)CC1C=C=CCN1 | 51 ± 3 |

| isomer | energy |
|---|---|
| CC1=NCC(=O)NCC1 | 0 |
| C=NC1(C)CCNC1=O | 2 ± 3 |
| C=NC(C)CCN=C=O | 46 ± 3 |
| C=NC1(C)CCN=C1O | 54 ± 3 |
| CC12CCN=C1OCN2 | 60 ± 3 |
| CC12NCCC1=NCO2 | 78 ± 3 |
| C=NC(C)(C=O)CC=N | 135 ± 3 |